Isomers by computed energy, kcal/mol (electronic energies, gas phase; best shapes found; ±0.5 kcal/mol)

O=C1CC=NCC1Cl < OC1=C(Cl)CN=CC1 < OC1=CCN2CC12Cl < OC1=C(Cl)[CH-][NH+]=CC1 < C/C=N\CC(Cl)=C=O
0.0, 3.0, 27.2, 29.5, 31.7

C=C/C=C(\C=C)C(=C)C < C=CC(C#CC)=C(C)C < C=CC(=C=CC)C(=C)C < C=CC1=C(C(=C)C)C1C
0.0, 8.0, 13.1, 25.0

CC1=C(F)CC1=O < C=C(F)C(C)=C=O < C=C=C(F)CC=O < CC1=C(F)C=C1O < C=C1[C@@]2(F)C[C@@]12O
0.0, 0.9, 22.2, 51.4, 54.1

N#[N+]/C=C\CO < N#[N+]/C=C/CO < N#[N+]CC1CO1
0.0, 1.8, 18.4